Isomers by computed energy, kcal/mol (gas phase, no zero-point energy; best shapes found; machine-learned potential, ±0.6 kcal/mol)

isomer,energy
N#CCNCC(=O)O,0.0
N#CCNC=C(O)O,22.6
N=C1CNC=C(O)O1,23.1
OC1(O)CNC=C=N1,58.3

---

isomer,energy
C=C(C#CC)C1(C)C=COC1,0.0
C=C=C=C(C)C1(C)C=COC1,9.8
C=C=C1[C@H]2OC[C@]3(C)[C@H]2[C@]13C,16.5
C[C@]12C#CC[C@@H]3OC[C@@]1(C)[C@@H]32,27.2
C=C=C=C(C)[C@@]1(C)[C@H]2CO[C@H]21,42.5